Calculated reaction energies (gas phase, no zero-point energy; reactants and products apart; closed-shell steps only; from a machine-learned potential)

COC(=O)[C:2]1=[CH:1]C1.C[OH:3] → COC(=O)[C@@H:2]1C[C@H:1]1[O:3]C (addition): broken O3–H4; formed C1–O3, C2–H4; energy change -46.6 ± 0.4 kcal/mol

COC(=O)[C:2]1=[CH:1]C1.C[OH:3] → COC(=O)[C:2]1([O:3]C)C[CH2:1]1 (addition): broken O3–H4; formed C1–H4, C2–O3; energy change -44.9 ± 0.4 kcal/mol


CC1=C(F)[CH2:1][CH:2]1ON → C/C(C(F)=[CH2:1])=[CH:2]\ON (ring opening): broken C1–C2; energy change -9.1 ± 0.6 kcal/mol

CC1=[C:1](F)C[CH:2]1[O:3][NH2:4] → CC1=[CH:2]C[CH:1]1F.[O:3]=[NH:4] (fragmentation): broken C2–O3, N4–H5; formed C1–H5; energy change 27.9 ± 0.6 kcal/mol


CC(=O)NN1O[NH:1]1.OCOC[CH:3]=[NH:2] → CC(=O)NN1O[N:1]1[CH:3](COCO)[NH2:2] (addition): broken N1–H4; formed N1–C3, H4–N2; energy change -26.1 ± 0.9 kcal/mol